Easiest reactions found, calculated (electronic energies, gas phase; relative to separate molecules; from a machine-learned potential, ±0.7 kcal/mol)

reaction, reaction energy, barrier (kcal/mol)
C=[N+]=[N-].NCc1cccs1 -> NCC1=C[C@@H]2N=NC[C@@H]2S1 | -19.3 | 23.1
C=[N+]=[N-].NCc1cccs1 -> NC[C@@]12CN=N[C@@H]1C=CS2 | -19.4 | 23.4
C=[N+]=[N-].NCc1cccs1 -> NCC1=C[C@@H]2CN=N[C@@H]2S1 | -19.2 | 23.5
C=[N+]=[N-].NCc1cccs1 -> C=NNc1ccsc1CN | -19.6 | 59.4
O=C/C=C\CCl.c1cc[nH]c1 -> ClC[C@@H]1C=CO[C@H]2C=CN[C@H]21 | -5.7 | 19.6
O=C/C=C\CCl.c1cc[nH]c1 -> O=CC[C@@H](CCl)[C@@H]1C=CN=C1 | -8.1 | 45.8